Lowest calculated barriers found (electronic energies, gas phase; relative to separate molecules; products apart, ions in contact; closed-shell steps only)

product, reaction energy, barrier (eV)

C=C=NO/C(C)=N\C
C/N=C(/C)OCC#N	-2.46 ± 0.02	0.63 ± 0.09  ([1,3] shift of a group)
C=CN1OC1(C)N=C	-0.04 ± 0.02	1.81 ± 0.02
C=C=NOC(=C)NC	0.26 ± 0.02	2.75 ± 0.02  ([1,3] hydrogen shift)

CB1OC[C@H](C)[C@]1(F)C(=O)O
CB1OCC(C)C(F)=C(O)O1	-0.04 ± 0.03	1.18 ± 0.03  ([1,3] shift of a group)
C=CCOB(C)C(F)=C(O)O	1.78 ± 0.03	3.01 ± 0.03
C=C(C)C(F)(B(C)O)C(=O)O	0.30 ± 0.03	3.53 ± 0.03
C=BOC[C@H](C)[C@H](F)C(=O)O	2.15 ± 0.03	3.70 ± 0.03

CC/C(N)=C(/O)NC
CC/C(N)=C(/[O-])[NH2+]C	1.00 ± 0.02	1.67 ± 0.02  ([1,3] hydrogen shift)
CCC(N)=C=NC.O	1.13 ± 0.02	3.06 ± 0.02  (loss of water)
CC.CNC(O)=C=N	1.75 ± 0.02	5.28 ± 0.03  (loss of ethane)

CCC(=O)OCF
C=O.CCC(=O)F	0.81 ± 0.02	2.37 ± 0.02  (loss of formaldehyde)
C/C=C(/O)OCF	1.14 ± 0.02	3.29 ± 0.02  ([1,3] hydrogen shift)
CC=C=O.OCF	1.78 ± 0.02	3.33 ± 0.02
OC1(OCF)CC1	1.63 ± 0.02	4.13 ± 0.02
CC[C]O.O=CF	3.06 ± 0.02	4.33 ± 0.02

C=C1ON[C@H]2S[C@H]2[C@@H]1N
N=C[C@H]1SCC(=O)[C@H]1N	-2.46 ± 0.03	1.61 ± 0.09
C=C1ONC=C(S)C1N	0.02 ± 0.03	1.92 ± 0.03
C=C1ON=C[C@@H](S)[C@@H]1N	-0.38 ± 0.03	2.48 ± 0.03
C=C1ONC(S)=CC1N	0.05 ± 0.03	2.80 ± 0.09
C[C@]12N[C@H]1[C@@H]1S[C@@H]1NO2	0.28 ± 0.03	3.03 ± 0.03

C=CC(C)(C(=C)F)C(=C)N[SiH3]
C=C[C@]1(C)C(=C)N[SiH2]C[C@H]1F	-1.17 ± 0.03	2.25 ± 0.03
C=C/C(C)=C(/C)F.C=C=N[SiH3]	0.84 ± 0.03	2.41 ± 0.04
C=CC(C)(C(=C)F)/C(C)=N\[SiH3]	0.13 ± 0.03	3.00 ± 0.03  ([1,3] hydrogen shift)
C#C.C=C(F)/C(C)=C(/C)N[SiH3]	1.49 ± 0.03	3.13 ± 0.03  (loss of acetylene)
C=C=N[SiH3].C=CC(C)C(=C)F	1.13 ± 0.03	4.74 ± 0.03

CC/N=C(\CO)N(N)PO
CC/N=C(\CO)N([NH3+])[P-]O	1.68 ± 0.03	2.00 ± 0.03  ([1,3] hydrogen shift)
CCNC1(CO)N(N)P1O	0.55 ± 0.03	2.12 ± 0.03
C=C.N=C(CO)N(N)PO	0.72 ± 0.03	3.19 ± 0.03  (loss of ethylene)

CC1=NCCC1(N)NN
CC1=NCCC1([NH3+])[N-]N	2.36 ± 0.03	2.42 ± 0.03  ([1,3] hydrogen shift)
CC1=C(NN)CC=N1.N	0.69 ± 0.03	2.64 ± 0.03  (loss of ammonia)
CC1=C(N)CC=N1.NN	0.86 ± 0.03	2.68 ± 0.03
CC1=NCCC1=N.NN	0.66 ± 0.03	2.74 ± 0.03
C[C@]12NCC[C@@]1(N)NN2	0.31 ± 0.03	2.84 ± 0.03
CC/N=C(/C)C(=N)NN	0.28 ± 0.03	3.92 ± 0.03

C#CN(N)C=C
N[N+]1=CCC=[C-]1	0.19 ± 0.02	1.62 ± 0.02  (ring closure (ring of 5))
C=[C-][N+](=N)C=C	0.74 ± 0.02	2.69 ± 0.02  ([1,4] hydrogen shift)

NCC(=O)N(N)S
NCC(=O)N([NH3+])[S-]	0.79 ± 0.02	1.33 ± 0.02  ([1,3] hydrogen shift)
NCC(=O)N=[NH2+].[SH-]	1.82 ± 0.09	1.86 ± 0.09  (dissociation)
N/C=C(/O)N(N)S	0.93 ± 0.02	3.05 ± 0.02  ([1,3] hydrogen shift)
NC=C=O.NNS	1.86 ± 0.02	3.10 ± 0.02

N/N=C1\OC[SiH](N)P(S)O1
NNC(=O)OC[SiH](N)P=S	-0.34 ± 0.09	0.61 ± 0.03
N/N=C(/O)OC[SiH](N)P=S	0.76 ± 0.09	1.73 ± 0.03
C[Si]1(N)O/C(=N\N)OP1S	-2.31 ± 0.03	2.13 ± 0.03

CCN1NC1S.CNSC(=O)Cl
CCN1NC1SC(=O)SNC.Cl	-0.15 ± 0.04	1.53 ± 0.04